Lowest calculated barriers found (gas phase, no zero-point energy; reactants and products apart; closed-shell steps only; from a machine-learned potential)

reaction, barrier, reaction energy (kJ/mol)
C#CC(C)NS.C=C(N)BOC -> COBC(=N)C/C=C/C(C)NS | 158 ± 4 | -139 ± 4
C#CC(C)NS.C=C(N)BOC -> C#C[C@@H](C)N(S)C[C@@H](N)BOC | 208 ± 4 | -18 ± 4
NC(S)CO.OC1NNC1=S -> N[C@@H](CO)S[C@@]1([S-])[NH2+]N[C@@H]1O | 130 ± 3 | -32 ± 3
NC(S)CO.OC1NNC1=S -> NN[C@@H](O)C(=S)OC[C@@H](N)S | 131 ± 3 | -87 ± 3
NC(S)CO.OC1NNC1=S -> NC(CO)S[NH+]1NC(O)C1[S-] | 261 ± 9 | +41 ± 3
CCNCC1=CC1 -> C.C=NCC1=CC1 | 368 ± 9 | +73 ± 2
CC[C@@]1(C=S)CC[C@@H]1F -> CC/C(=C/S)C/C=C/F | 176 ± 9 | +2 ± 3
CC[C@@]1(C=S)CC[C@@H]1F -> C=C.FC1CC/C1=C\S | 218 ± 3 | +124 ± 3
CC[C@@]1(C=S)CC[C@@H]1F -> C/C=C1/CCC1F.C=S | 258 ± 9 | +131 ± 3